Retro-[4+2] cycloaddition, calculated barrier and reaction energy (electronic energies, gas phase; products apart; closed-shell steps only; machine-learned potential)

barrier, reaction energy in kcal/mol
C/N=N\CC1=C=NSCN1 → C/N=N\CC#CN=S.C=N: 44.4 ± 0.7, 41.8 ± 2.1
CC1(C)C=C(CO)C(O)NC1 → C=N.CC(C)=C/C(=C/O)CO: 64.8 ± 0.8, 39.9 ± 0.8
C1CSC2=C(C1)CCC2 → C=C.C=C1CCCC1=S: 55.1 ± 0.6, 43.2 ± 0.6
C#CC1C=NOC(=O)O1 → C#C/C=C\N=O.O=C=O: 43.4 ± 0.6, 2.2 ± 2.1
CC1CN=CCN1 → C=CN=C.CC=N: 60.2 ± 0.6, 33.5 ± 0.5
CC1=CNO[C@@H](C)[C@@H]1C#CF → C/C(C=N)=C/C#CF.CC=O: 31.7 ± 0.8, -14.9 ± 0.8
CS[C@@]1(C)N=CON[C@H]1S → CS/C(C)=N/C=O.N=CS: 32.8 ± 0.7, -20.1 ± 0.7
OC1CCON=C1Cl → C=C.O=N/C(Cl)=C/O: 58.2 ± 0.6, 40.6 ± 0.6
SCC1C=C=CCC1 → C#CC=C.C=CCS: 48.3 ± 0.6, 17.8 ± 0.6
COC1=C(C)COCC1C → C=C(C)/C(=C/C)OC.C=O: 53.5 ± 0.4, 29.0 ± 0.4
CS[C@@]1(C)N=CON[C@H]1S → CS/C(C)=N\C=O.N=CS: 38.7 ± 0.7, -17.3 ± 0.7
C/C=C1\CN=COC1 → C=C=CC.C=NC=O: 63.9 ± 0.6, 43.4 ± 0.6